Loss of ethane, calculated barrier and reaction energy (electronic energies, gas phase; products apart; closed-shell steps only; machine-learned potential)

(barrier, reaction energy; eV)
CCC(C)/C(=N\C)ON | C=N/C(=C/C)ON.CC | 3.67 ± 0.03 | 1.41 ± 0.03
CCC(O)(CO)NC | CC.CNC(=O)CO | 3.30 ± 0.02 | -0.21 ± 0.02
CC[C@@]1(S)CC=C(Cl)[C@H]1C | CC.CC1C(=S)CC=C1Cl | 3.37 ± 0.03 | 0.73 ± 0.03
CC[SiH](Cl)/C(C)=C(/Cl)CCP | CC.CC(=[SiH]/Cl)/C(Cl)=C\CP | 3.93 ± 0.03 | 2.35 ± 0.03
CCC(C)(CC#N)NC | CC.CN/C(C)=C/C#N | 4.25 ± 0.03 | 0.51 ± 0.03
CCC/C(=C\NC)NC | C=C(/C=N/C)NC.CC | 2.87 ± 0.03 | 0.33 ± 0.03
CCC(C)(O)/C(C)=N/N | CC.CC(=O)/C(C)=N/N | 3.91 ± 0.03 | 0.39 ± 0.03
CCC(C)(O)OO | CC.CC(=O)OO | 3.51 ± 0.01 | -0.01 ± 0.01
CCCN[SiH](CC)CO | CC.CCCN[SiH]1CO1 | 2.78 ± 0.03 | 0.46 ± 0.03